Retro-[2+2] cycloaddition, calculated reaction energy (electronic energies, gas phase; products apart; closed-shell steps only)

reaction energy in eV
NC1(C=C=O)NCO1 | C=O.N=C(N)C=C=O | -0.04 ± 0.02
CC[C@@]1(/C=C/O)PS[C@H]1O | CCC(/C=C/O)=C\O.P=S | 0.84 ± 0.03
CC1(C)OCN1O | C=O.CC(C)=NO | -0.05 ± 0.02
CCN1CC(=S)S1 | C=NCC.S=C=S | -0.56 ± 0.02
C=C(N)[C@@H]1N(N)C[C@]1(C)N | C=C(C)N.C=C(N)/C=N/N | 0.04 ± 0.03
CC[C@@H]1[C@H](C)O[C@@H]1F | C/C=C\CC.O=CF | 0.14 ± 0.02
O=C1CC=NC12CCO2 | C=C.O=C1CC=NC1=O | 0.34 ± 0.03
FC1C=C(C#CCl)O1 | C#CC#CCl.O=CF | 0.07 ± 0.02
CC(C)C1(CO)CN=C1Cl | C=C(CO)C(C)C.N#CCl | 0.62 ± 0.03
C[C@@H]1O[C@H]2CCO[C@@H]12 | C1=COCC1.CC=O | 0.40 ± 0.01